Isomers by computed energy, kJ/mol (electronic energies, gas phase; best shapes found; from a machine-learned potential, ±2 kJ/mol)

| isomer | energy |
|---|---|
| C/C(=[NH+]/[B-](F)(F)F)S(C)(=O)=O | 0 |
| CC(F)(NB(F)F)S(C)(=O)=O | 43 |
| C=S(=O)(O)/C(C)=[NH+]\[B-](F)(F)F | 177 |

| isomer | energy |
|---|---|
| C=C(C=O)/C=C/Br | 0 |
| O=CC1=CC(Br)C1 | 35 |
| O=CC1(Br)C=CC1 | 48 |
| Br[C@@H]1CC2=CO[C@H]21 | 231 |

| isomer | energy |
|---|---|
| C=CC(=C)c1ccc(Cl)cc1 | 0 |
| Clc1ccc(C2=CCC2)cc1 | 25 |
| Clc1ccc([C@@H]2[C@@H]3C[C@@H]32)cc1 | 112 |

| isomer | energy |
|---|---|
| CC(=O)CC=C=N | 0 |
| C=CC1=C(C)ON1 | 209 |
| CC12CC=C1NO2 | 392 |